Calculated reaction energies (gas phase, no zero-point energy; products apart; ±0.6 kcal/mol)

reaction, reaction energy (kcal/mol)
CC(C)CP(=O)(O)O -> CC(C)CP(=O)([O-])[OH2+] | +31.9
CC(C)CP(=O)(O)O -> CC(C)C.O=P(=O)O | +42.0
CC(C)CP(=O)(O)O -> CC(C)C=P(O)(O)O | +44.8
CC(C)CP(=O)(O)O -> CC1CP(O)(O)(O)C1 | +42.9